Calculated barriers for different R in [R]C=O with phosphine (addition) (electronic energies, gas phase; relative to separate molecules; closed-shell steps only; lowest routes found; machine-learned potential, ±0.4 kcal/mol)

R = tert-butyl: CC(C)(C)C=O.P → CC(C)(C)COP

R,barrier relative to R = H / kcal/mol,reaction energy / kcal/mol
isopropyl,3.9,-19.1
methoxymethyl,1.8,-20.3
carbamoyl,-1.8,-21.8
trifluoromethoxy,7.8,-9.4
H,0.0,-24.0
amino,5.7,-1.9
cyano,-2.1,-22.6
methylthio,5.7,-11.0
isopropenyl,6.1,-15.0
4-(trifluoromethyl)phenyl,3.1,-16.3
chloromethyl,0.4,-20.9
dimethylamino,3.3,-2.8
acetyl,-2.2,-21.6
cyanomethyl,1.4,-22.0
tert-butyl,2.7,-19.5
(R = H: 58.5 kcal/mol)